Easiest reactions found, calculated (gas phase, electronic energies; relative to the pair in contact; products in contact; closed-shell steps only; machine-learned potential)

**CC(=O)c1ccc(N)cc1.[NH4+]**

| product | reaction energy (kcal/mol) | barrier (kcal/mol) |
|---|---|---|
| CC(O)=C1C=CC(=[NH2+])C=C1.N | -1 ± 1 | 0 ± 1 |


**CC(=O)CN.[N-]=[N+]=[N-]**

| product | reaction energy (kcal/mol) | barrier (kcal/mol) |
|---|---|---|
| CC1(CN)[N-]O1.N#N | +34 ± 1 | 60 ± 1 |
| CC(=O)CN[NH-].N#N | +17 ± 1 | 71 ± 1 |
| C=C[O-].C=N.[N-]=[N+]=N | +40 ± 1 | 86 ± 1 |


**O=CCC1CO1.[BH4-]**

| product | reaction energy (kcal/mol) | barrier (kcal/mol) |
|---|---|---|
| B.CC([O-])CC=O | 0 ± 1 | 19 ± 1 |
| C=C(O)CC=O.[BH4-] | -26 ± 1 | 45 ± 1 |


**C#CCCC=O.[Br-]**

| product | reaction energy (kcal/mol) | barrier (kcal/mol) |
|---|---|---|
| O=CCCBr.[C-]#C | +59 ± 1 | 67 ± 1 |


**CC(=O)Cl.[Br-]**

| product | reaction energy (kcal/mol) | barrier (kcal/mol) |
|---|---|---|
| CC(=O)Br.[Cl-] | +7 ± 1 | 12 ± 1 |
| C=C=O.Cl.[Br-] | +14 ± 1 | 32 ± 1 |
| CBr.[C-]#[O+].[Cl-] | +18 ± 1 | 43 ± 1 |


**N#CCC=O.[Br-]**

| product | reaction energy (kcal/mol) | barrier (kcal/mol) |
|---|---|---|
| O=CCBr.[C-]#N | +45 ± 1 | 49 ± 1 |


**CC(=O)CCl.[Br-]**

| product | reaction energy (kcal/mol) | barrier (kcal/mol) |
|---|---|---|
| CC(=O)CBr.[Cl-] | +5 ± 1 | 14 ± 1 |
| C=C(C)[O-].ClBr | +50 ± 2 | 59 ± 2 |


**O=CCc1cccs1.[Br-]**

| product | reaction energy (kcal/mol) | barrier (kcal/mol) |
|---|---|---|
| O=CC/C([S-])=C/C=C\Br | +31 ± 1 | 65 ± 1 |
| O=CC/C(Br)=C/C=C\[S-] | +34 ± 1 | 65 ± 1 |


**CS(=O)CC=O.[Br-]**

| product | reaction energy (kcal/mol) | barrier (kcal/mol) |
|---|---|---|
| CS(=O)/C=C/O.[Br-] | +1 ± 1 | 31 ± 1 |
| CBr.O=CCS[O-] | +35 ± 1 | 42 ± 1 |


**CC(=O)OC(F)(F)F.[Br-]**

| product | reaction energy (kcal/mol) | barrier (kcal/mol) |
|---|---|---|
| CC(=O)Br.[O-]C(F)(F)F | +9 ± 1 | 17 ± 1 |
| CC(=O)[O-].FC(F)(F)Br | +30 ± 1 | 77 ± 1 |


**O=CCCF.[Br-]**

| product | reaction energy (kcal/mol) | barrier (kcal/mol) |
|---|---|---|
| C=C[O-].FCBr | +55 ± 1 | 89 ± 1 |


**O=CCCl.[Br-]**

| product | reaction energy (kcal/mol) | barrier (kcal/mol) |
|---|---|---|
| O=CCBr.[Cl-] | +5 ± 1 | 13 ± 1 |
| O=C=CCl.[Br-].[H][H] | +41 ± 1 | 56 ± 1 |